Lowest calculated barriers found (gas phase, electronic energies; relative to separate molecules; ±0.03 eV)

# CC1=C(N)C1O.O/C=C1/CO1

| product | barrier (eV) | reaction energy (eV) |
|---|---|---|
| C[C@]1([C@@H](O)[C@H]2CO2)C(=N)[C@H]1O | 1.42 | -1.76 |

# NOC(=S)Cl.O=COCS

| product | barrier (eV) | reaction energy (eV) |
|---|---|---|
| NOC(S)(Cl)SCOC=O | 1.56 | -0.30 |